Calculated reactions, lowest barriers found (electronic energies, gas phase; reactants and products apart)

From CC(=N)SC/C(CF)=N/CO
  C=O.CC(=N)SCC(=N)CF   ΔE = +14.3 ± 0.8 kcal/mol   barrier 49.5 ± 0.8 kcal/mol
  C=C(CF)/N=C/O.CC(=N)S   ΔE = +9.5 ± 0.8 kcal/mol   barrier 70.3 ± 2.1 kcal/mol
  C.N#CSC/C(CF)=N/CO   ΔE = +13.7 ± 0.8 kcal/mol   barrier 109.2 ± 0.8 kcal/mol
From C[C@H](C#CON)[C@H](N)Cl
  CC(C#CON)C=N.Cl   ΔE = +19.1 ± 0.6 kcal/mol   barrier 27.2 ± 0.7 kcal/mol
  CC=C=CON.N=CCl   ΔE = +14.8 ± 0.6 kcal/mol   barrier 55.5 ± 0.6 kcal/mol
From C1=CCN=C1.OC(=S)N=S
  OC1=NS[C@H]2C=NC[C@H]2S1   ΔE = -50.0 ± 2.1 kcal/mol   barrier -0.2 ± 2.1 kcal/mol
  O/C(=N/S)SC1=NCC=C1   ΔE = -35.3 ± 2.1 kcal/mol   barrier 22.1 ± 2.1 kcal/mol
  O/C([S-])=N\[S+]1C2CC=NC21   ΔE = -14.4 ± 2.1 kcal/mol   barrier 25.1 ± 2.1 kcal/mol